Computed reactions and barriers (gas phase, no zero-point energy; products in contact; from a machine-learned potential, ±0.3 kcal/mol)

C([O+]=[CH2:1])[Cl:2] → C1O[CH2:1][Cl+:2]1 (ring closure (ring of 4)): formed C1–Cl2; barrier 27.2 kcal/mol   ΔE = 26.0 kcal/mol

Cl[CH2:1][O+:2]=[CH2:3] → Cl[CH3:1].[O+:2]#[CH:3] (loss of chloromethane): broken C1–O2, C3–H4; formed C1–H4; barrier 41.8 kcal/mol   ΔE = 23.1 kcal/mol

Cl[CH2:1][O+]=[CH2:2] → Cl/[CH:1]=[O+]/[CH3:2] ([1,3] hydrogen shift): broken C1–H3; formed C2–H3; barrier 45.7 kcal/mol   ΔE = -8.8 kcal/mol